Computed reactions, easiest found (electronic energies, gas phase; relative to the pair in contact; products in contact; ±1.1 kcal/mol)

Reactions of COc1ccc(-c2ccc[nH]2)cc1.[C-]#N

| product | barrier (kcal/mol) | reaction energy (kcal/mol) | kind |
|---|---|---|---|
| C#N.COc1ccc(-c2ccc[n-]2)cc1 | 6 | +5 | hydrogen transfer between molecules |